Ring opening, calculated (gas phase, electronic energies; closed-shell steps only; from a machine-learned potential)

barrier in kJ/mol
O=CC1=NC(C=O)C1 → C=C(C=O)/N=C\C=O: 119 ± 2
COC[NH2+]C1CO1 → [CH2-]/[O+]=C\[NH2+]COC: 259 ± 9
C#CC1=C2OCCC2N1 → C#CC(=N)C1=CCCO1: 99 ± 3
CNC1(C)C=CC1=O → CN/C(C)=C\C=C=O: 143 ± 2
CCCC1CN=C1CC → C=N/C(=C/CCC)CC: 152 ± 3
C1=C2NCNC1S2 → S=C1C=CNCN1: 93 ± 2